Isomers, calculated energies in kJ/mol (electronic energies, gas phase; best shapes found; ±3 kJ/mol)

C=CC1=CC(C)(Br)SN1  0
C=CC(=N)C(Br)C(C)=S  28
C=CC(/C=C(\C)Br)=[NH+]/[S-]  72
C[C@@]1(Br)SNC2=CC[C@@H]21  90

---

C/N=C(\N)C1N(S)S1=O  0
C/N=C(/N)C1N(S)S1=O  11
C/N=C(N)/C=[N+](/S)S[O-]  18
Cn1osn(S)cc1N  140

---

C#CC1CC(=O)OC1=O  0
O=C1CC2(C=C2)C(=O)O1  53
C#CC1=C(O)OC(=O)C1  54
C#CC(=C=O)CC(=O)O  88
C#CC1C=C(O)OC1=O  90
C#CC(C=C=O)C(=O)O  106
O=C1CC2=C=COC2O1  232

---

C/P=C(\C(=O)F)C(C)C  0
CCC/C(=P/C)C(=O)F  1
CP[C@@]1(C(=O)F)C[C@@H]1C  16